Calculated barriers (gas phase, no zero-point energy; relative to separate molecules; closed-shell steps only; from a machine-learned potential)

reactant: CN1C[C:3]1=C=[NH:4].N[C:2](CF)=[NH:1]
product: CN1C[C:3]1(C#[N:4])[C:2](N)(CF)[NH2:1]
bonds: broken N4–H5; formed N1–H5, C2–C3
barrier: 28 ± 3 kJ/mol

reactant: CN1CC1=[C:2]=N.N=C(N)[CH2:1]F
product: C[N+]1=C([CH:2]=N)C1.[NH-]/C(N)=[CH:1]/F
bonds: broken C1–H3; formed H3–C2
barrier: 188 ± 9 kJ/mol

reactant: CC1([CH3:4])C=[C:5](C)[CH:3]([C:2]#[CH:1])NC1
product: CC12C=[C:5](C)[C:2](=[CH:3]NC1)[CH2:1][CH2:4]2
bonds: broken C3–C5, C4–H6; formed C1–C4, C1–H6, C2–C5
barrier: 352 ± 3 kJ/mol

reactant: CC(=O)/[CH:1]=C(/[O-])Cc1scc[cH:2]1
product: CC(=O)[C@@H:1]1C(=O)C[C-]2SC=C[C@H:2]21
bonds: formed C1–C2
barrier: 217 ± 4 kJ/mol

reactant: CC(=O)/[CH:1]=C(/[O-])Cc1cc[cH:2]s1
product: CC(=O)[C@@H:1]1C(=O)CC2=C[CH-][C@H:2]1S2
bonds: formed C1–C2
barrier: 288 ± 4 kJ/mol

reactant: O=C([CH3:1])/[CH:2]=C(/[O-])Cc1cccs1
product: O=C(Cc1cccs1)[CH2:2]C([O-])=[CH2:1]
bonds: broken C1–H3; formed C2–H3
barrier: 298 ± 4 kJ/mol

reactant: CC(=O)/[CH:1]=C(/[O-])Cc1c[cH:2]cs1
product: CC(=O)[CH2:1]C(=O)Cc1c[c-:2]cs1
bonds: broken C2–H3; formed C1–H3
barrier: 383 ± 4 kJ/mol

reactant: CC(O)(Br)[CH:3]=[O:4].O=[C:2]=C(O)C=[CH2:1]
product: C[C@](O)(Br)[C@H:3]1[CH2:1]C=C(O)[C:2](=O)[O:4]1
bonds: formed C1–C3, C2–O4
barrier: 80 ± 4 kJ/mol

reactant: C=CC(=C=O)[OH:1].C[C:2](O)(Br)[CH:3]=O
product: C=CC(=C=O)[O:1][CH:3]=O.C[CH:2](O)Br
bonds: broken O1–H4, C2–C3; formed O1–C3, H4–C2
barrier: 294 ± 4 kJ/mol

reactant: N=C1C[C@@:1]([OH:2])([F:3])C[C@H]1O
product: N=C1C[C:1](=[O:2])CC1O.[FH:3]
bonds: broken C1–F3, O2–H4; formed F3–H4
barrier: 173 ± 3 kJ/mol

reactant: N=C1C[C@:1](F)([OH:2])[CH2:3][C@H]1O
product: N=C(C[C:1](F)=[O:2])C(O)[CH3:3]
bonds: broken C1–C3, O2–H4; formed C3–H4
barrier: 363 ± 3 kJ/mol

reactant: CN[CH:1](C=C(C)C)[CH2:2][NH2:3]
product: CN[CH2:1]C=C(C)C.[CH2:2]=[NH:3]
bonds: broken C1–C2, N3–H4; formed C1–H4
barrier: 409 ± 3 kJ/mol

reactant: CC[P:1]([OH:2])[CH2:3]S
product: CC/[P:1]=[CH:3]/S.[OH2:2]
bonds: broken P1–O2, C3–H4; formed O2–H4
barrier: 258 ± 2 kJ/mol

reactant: C[CH2:1][P:2](CS)[OH:3]
product: C/[CH:1]=[P:2]/CS.[OH2:3]
bonds: broken C1–H4, P2–O3; formed O3–H4
barrier: 282 ± 2 kJ/mol

reactant: C[CH2:1][P:2](CS)[OH:3]
product: C/[CH:1]=[P:2]\CS.[OH2:3]
bonds: broken C1–H4, P2–O3; formed O3–H4
barrier: 284 ± 2 kJ/mol

reactant: C[CH2:1][P:2](CS)[OH:3]
product: C[CH3:1].SC[P:2]=[O:3]
bonds: broken C1–P2, O3–H4; formed C1–H4
barrier: 295 ± 2 kJ/mol

reactant: CC[P:1]([OH:2])[CH2:3]S
product: CC[P:1]=[O:2].S[CH3:3]
bonds: broken P1–C3, O2–H4; formed C3–H4
barrier: 302 ± 2 kJ/mol

reactant: C[CH2:1][P:2](O)[CH2:3][SH:4]
product: C[CH2:1][CH2:3][P:2](O)[SH:4]
bonds: broken C1–P2, C3–S4; formed C1–C3, P2–S4
barrier: 315 ± 2 kJ/mol

reactant: CO[Si@@]1(C)C[C@@H]1C(=[O:1])[CH2:2][CH2:3][OH:4]
product: CO[Si@@]1(C)C[C@@H]1C([OH:1])=[CH2:2].[CH2:3]=[O:4]
bonds: broken C2–C3, O4–H5; formed O1–H5
barrier: 187 ± 3 kJ/mol

reactant: CO[Si@@:1]1(C)[CH2:2][C@@H:3]1C(=O)CCO
product: CO[SiH:1](C)[C:3](C(=O)CCO)=[CH2:2]
bonds: broken Si1–C2, C3–H4; formed Si1–H4
barrier: 266 ± 3 kJ/mol

reactant: C[CH2:1]C#[C:2]C/[CH:3]=[CH:4]/Cl
product: C[CH:1]=C=[C:2]1C[CH:3]1[CH2:4]Cl
bonds: broken C1–H5; formed C2–C3, C4–H5
barrier: 252 ± 2 kJ/mol

reactant: CC[C:1]#[C:2][CH2:3]/C=[CH:4]/Cl
product: CC[C:1]1=[CH:2][CH:3]=C[CH:4]1Cl
bonds: broken C3–H5; formed C1–C4, C2–H5
barrier: 289 ± 2 kJ/mol

reactant: CCC#CC/[CH:1]=[CH:2]/[Cl:3]
product: CCC#CC[C:1]#[CH:2].[ClH:3]
bonds: broken C1–H4, C2–Cl3; formed Cl3–H4
barrier: 324 ± 2 kJ/mol

reactant: CC[C:1]#C[CH2:2]/[CH:3]=[CH:4]/Cl
product: CC[CH:1]=C=[CH2:2].Cl[C:4]#[CH:3]
bonds: broken C2–C3, C4–H5; formed C1–H5
barrier: 332 ± 2 kJ/mol

reactant: CC[C:1]#[C:2]C/C=[CH:3]/Cl
product: CC/[CH:1]=[C:2]1\CC=[C:3]1Cl
bonds: broken C3–H4; formed C1–H4, C2–C3
barrier: 411 ± 3 kJ/mol

reactant: C=C(C)[C:1]1(O)[CH2:2][O:3][C:4]1=O
product: C=C(C)[C:1](O)=[CH2:2].O=[C:4]=[O:3]
bonds: broken C1–C4, C2–O3
barrier: 169 ± 2 kJ/mol

reactant: C=C(C)[C:1]1([OH:2])C[O:3][C:4]1=O
product: C=C(C)[C:1](C[OH:3])=[O:2].[O+]#[C-:4]
bonds: broken C1–C4, O2–H5, O3–C4; formed O3–H5
barrier: 219 ± 2 kJ/mol

reactant: CC(=[CH2:1])[C:2]1(O)C(=O)O[CH2:3]1
product: CC1=[C:2](O)C(=O)O[CH2:3][CH2:1]1
bonds: broken C2–C3; formed C1–C3
barrier: 252 ± 2 kJ/mol

reactant: C=C(C)[C:1]1(O)[CH2:2][O:3][C:4]1=O
product: C=C(C)[C:1](O)=[C:4]=O.[CH2:2]=[O:3]
bonds: broken C1–C2, O3–C4
barrier: 257 ± 2 kJ/mol

reactant: C=C(C)[C:1]1(O)[CH2:2][O:3][C:4]1=O
product: C=C(C)[CH:1](O)[CH:2]=[O:3].[O+]#[C-:4]
bonds: broken C1–C4, C2–H5, O3–C4; formed C1–H5
barrier: 263 ± 2 kJ/mol

reactant: C[C:2](C1([OH:3])COC1=O)=[CH2:1]
product: C[C:2]1([CH3:1])C2(COC2=O)[O:3]1
bonds: broken O3–H4; formed C1–H4, C2–O3
barrier: 276 ± 2 kJ/mol

reactant: CC([O:4][S+:3](C)/[CH:1]=[CH:2]\C=O)=[O:5]
product: CC1=[O+:5][C@H:2](C=O)[C@H:1]([S:3]C)[O:4]1
bonds: broken S3–O4; formed C1–O4, C2–O5
barrier: 179 ± 3 kJ/mol

reactant: C[C@H]1O[CH2:1][C@:2]2(C)[C@H]1[CH2:3]2
product: C[C@H]1O[CH:1]=[C:2](C)[C@H]1[CH3:3]
bonds: broken C1–H4, C2–C3; formed C3–H4
barrier: 345 ± 8 kJ/mol

reactant: C[C@H]1OC[C@@:1]2([CH3:2])C[C@@H:3]12
product: CC1OC[C:1](=[CH2:2])C[CH2:3]1
bonds: broken C1–C3, C2–H4; formed C3–H4
barrier: 348 ± 8 kJ/mol

reactant: C[C@H]1OC[C@@:1]2(C)[CH2:2][C@@H:3]12
product: CC1OC[C:1](C)=[CH:2][CH2:3]1
bonds: broken C1–C3, C2–H4; formed C3–H4
barrier: 422 ± 1 kJ/mol